Isomers by computed energy, kcal/mol (gas phase, no zero-point energy; best shapes found; machine-learned potential, ±0.6 kcal/mol)

CC#CC/C=N/CBr < CC#CC(C)/N=C/Br < CC=C=CC/N=C\Br < CC=C=CC/N=C/Br < C=NCC(Br)C#CC < C=C=C=CCNCBr < CC#CC1CN1CBr < C=[N+]([CH-]C#CC)CBr < CC#CC1[CH-][NH+]1CBr
0.0, 1.6, 2.1, 5.6, 6.0, 14.5, 19.1, 34.9, 71.1